Loss of hydrogen fluoride, calculated barrier and reaction energy (electronic energies, gas phase; products apart; closed-shell steps only; machine-learned potential)

barrier, reaction energy in kcal/mol
- OC(O)(CC(F)(F)F)C(F)F → F.OC(O)(C=C(F)F)C(F)F: 74.4 ± 0.8, +33.4 ± 0.8
- CC(=O)NCC(O)(O)F → CC(=O)NC=C(O)O.F: 63.2 ± 0.6, +23.3 ± 0.6
- CCC(C)(C)C(O)(F)CC → CCC(=O)C(C)(C)CC.F: 39.0 ± 0.7, +7.6 ± 0.7
- OC(O)(F)CC1CO1 → F.OC(O)=CC1CO1: 49.5 ± 0.6, +21.8 ± 0.6
- C=C(C#N)C(C)(F)OC → C=C(C#N)C(=C)OC.F: 55.0 ± 0.6, +15.7 ± 0.6
- OC(O)CF → C=C(O)O.F: 73.8 ± 0.3, +8.6 ± 0.4